Computed reactions, easiest found (gas phase, electronic energies; reactants and products apart)

COC/C(=C\CC(=O)O)C1CC1

| product | reaction energy (kcal/mol) | barrier (kcal/mol) | kind |
|---|---|---|---|
| C=CC(COC)C1CC1.O=C=O | -2 ± 1 | 49 ± 1 | loss of carbon dioxide |
| C=C(/C=C\C(=O)O)C1CC1.CO | +17 ± 1 | 51 ± 1 | loss of methanol |
| CO/C=C(/C1CC1)C1CC1(O)O | +33 ± 1 | 60 ± 1 |  |
| C=C(/C=C/C(=O)O)C1CC1.CO | +10 ± 1 | 66 ± 1 | loss of methanol |

---

C#CC(S)C=C.OC1=CNC1

| product | reaction energy (kcal/mol) | barrier (kcal/mol) | kind |
|---|---|---|---|
| C=C[C@H](S)/C=C/[C@H]1NCC1=O | -57 ± 1 | 21 ± 1 | addition |
| C=C[C@H](S)C(=C)[C@@]1(O)C=NC1 | -47 ± 1 | 22 ± 1 | addition |
| C=C[C@H](S)C(=C)[C@]1(O)C=NC1 | -47 ± 1 | 24 ± 1 | addition |
| C=C[C@H](S)/C=C/[C@]1(O)C=NC1 | -47 ± 1 | 26 ± 1 | addition |
| C#C/C(S)=C/C[C@H]1NC[C@@H]1O | -37 ± 1 | 32 ± 1 | addition |

---

OC/C=C(\C1CC1)C1CO1

| product | reaction energy (kcal/mol) | barrier (kcal/mol) | kind |
|---|---|---|---|
| O=C/C=C(\CCO)C1CC1 | -26 ± 1 | 53 ± 2 |  |
| CC(=O)/C(=C/CO)C1CC1 | -29 ± 1 | 62 ± 2 |  |
| C=CC(=C1CC1)C1CO1.O | +17 ± 1 | 68 ± 1 | loss of water |
| C=C=C(C1CC1)C1CO1.O | +21 ± 1 | 79 ± 1 | loss of water |